[R]CN with vinyl alcohol (addition): calculated barriers against R (gas phase, electronic energies; relative to separate molecules; closed-shell steps only; lowest routes found; from a machine-learned potential, ±0.5 kcal/mol)

R = aminomethyl: C=CO.NCCN → CC(O)NCCN

barrier, kcal/mol
C=CO.CC(C)(C)CN → CC(O)NCC(C)(C)C: 47.6
C=CO.CN → CNC(C)O: 47.7
C=C(C)CN.C=CO → C=C(C)CNC(C)O: 49.1
C=CO.NCCCl → CC(O)NCCCl: 49.6
C=CO.CP(C)CN → CC(O)NCP(C)C: 50.2
C=CO.N#CCCN → CC(O)NCCC#N: 51.2
C=CO.NCCC(=O)O → CC(O)NCCC(=O)O: 52.5
C=CO.NCCF → CC(O)NCCF: 53.3
C#CCCN.C=CO → C#CCCNC(C)O: 54.5
C=CO.NCCN → CC(O)NCCN: 54.7
C=CO.NCO → CC(O)NCO: 55.7
C=CO.N#CCN → CC(O)NCC#N: 56.0
C=CO.COCN → COCNC(C)O: 57.0